Calculated reaction path (gas phase, electronic energies; machine-learned potential, ±3 kJ/mol)

C=NC1(O)C=C=COC1=N → C#C/C=C(\O)N=C.N=C=O (retro-[4+2] cycloaddition)

Reactant (Å):
C 2.481 0.601 0.206
N 1.476 -0.018 0.676
C 0.253 -0.006 -0.078
O 0.302 0.869 -1.182
C -0.164 -1.428 -0.423
C -1.410 -1.442 -0.894
C -2.293 -0.444 -0.743
O -2.179 0.334 0.381
C -0.890 0.457 0.874
N -0.774 0.956 2.022
H 2.456 1.152 -0.730
H 3.402 0.571 0.775
H -0.300 0.531 -1.851
H 0.406 -2.266 -0.053
H -3.123 -0.166 -1.372
H 0.214 0.993 2.262

Transition state (Å), 114 kJ/mol above it:
C 2.516 0.806 0.207
N 1.614 -0.035 0.533
C 0.474 -0.126 -0.274
O 0.337 0.812 -1.245
C -0.196 -1.355 -0.330
C -1.320 -1.440 -1.128
C -2.302 -0.636 -0.977
O -2.156 0.399 0.372
C -1.064 0.397 0.986
N -0.643 0.824 2.082
H 2.451 1.432 -0.678
H 3.385 0.886 0.848
H -0.421 0.559 -1.789
H 0.098 -2.111 0.386
H -3.252 -0.327 -1.362
H 0.336 0.610 2.239

Product (Å), at -166 kJ/mol:
C 2.194 1.071 0.008
N 1.090 0.479 0.262
C 0.329 -0.008 -0.796
O 0.811 0.215 -2.036
C -0.826 -0.658 -0.544
C -1.608 -1.153 -1.617
C -2.223 -1.546 -2.581
O -1.590 1.142 4.238
C -0.700 0.741 3.594
N 0.266 0.268 3.047
H 2.569 1.207 -1.002
H 2.769 1.447 0.843
H 0.183 -0.151 -2.672
H -1.140 -0.796 0.478
H -2.787 -1.905 -3.407
H 0.522 0.342 2.059

Changing bonds at start, saddle and product (Å; atoms numbered as listed): C3–C9 1.56, 2.05, 4.57; C7–O8 1.37, 1.71, 7.36


CSCCC1CO1 → CSC/C=C/CO

Reactant (Å):
C 0.112 0.525 2.298
S 1.511 -0.258 1.481
C 1.518 0.647 -0.081
C 0.230 0.567 -0.895
C -0.272 -0.834 -1.096
C -1.645 -1.084 -1.530
O -1.259 -1.296 -0.169
H -0.822 0.258 1.809
H 0.099 0.148 3.318
H 0.238 1.606 2.325
H 1.776 1.689 0.109
H 2.342 0.205 -0.644
H 0.415 1.025 -1.870
H -0.564 1.143 -0.417
H 0.478 -1.583 -1.328
H -1.881 -1.985 -2.080
H -2.306 -0.241 -1.690

Transition state (Å), 250 kJ/mol above it:
C 0.442 0.198 2.254
S 1.832 -0.295 1.216
C 1.547 0.775 -0.209
C 0.279 0.492 -0.980
C -0.265 -0.797 -1.111
C -1.682 -0.832 -1.518
O -1.953 -0.437 -0.183
H -0.508 -0.098 1.816
H 0.570 -0.314 3.205
H 0.464 1.272 2.427
H 1.552 1.812 0.126
H 2.430 0.641 -0.836
H 0.045 1.186 -1.786
H -0.863 0.485 -0.279
H 0.133 -1.648 -0.575
H -2.089 -1.813 -1.753
H -1.962 -0.097 -2.274

Product (Å), at -45 kJ/mol:
C 1.140 0.202 2.207
S 2.170 -0.482 0.898
C 1.695 0.605 -0.458
C 0.318 0.420 -1.027
C -0.538 -0.560 -0.737
C -1.888 -0.670 -1.365
O -2.934 -0.593 -0.402
H 0.084 0.043 2.007
H 1.412 -0.317 3.123
H 1.339 1.265 2.331
H 1.824 1.640 -0.132
H 2.439 0.435 -1.238
H 0.023 1.169 -1.757
H -2.825 0.234 0.074
H -0.267 -1.317 -0.009
H -2.012 -1.642 -1.840
H -2.008 0.098 -2.135

Changing bonds at start, saddle and product (Å; atoms numbered as listed): C4–H14 1.09, 1.34, 3.34; C5–O7 1.43, 1.96, 2.42; O7–H14 2.55, 1.43, 0.96


C=C(C=O)C(=C=N)ON → N=C=C1O[NH2+]C/C1=C\[O-] (ring closure (ring of 5))

Reactant (Å):
C -0.993 0.709 1.617
C -0.447 -0.155 0.751
C -0.851 -1.590 0.800
O -1.769 -2.001 1.471
C 0.571 0.215 -0.237
C 1.404 1.229 -0.078
N 2.104 2.228 0.059
O 0.732 -0.561 -1.373
N -0.532 -0.580 -2.086
H -0.742 1.760 1.602
H -1.700 0.349 2.350
H -0.249 -2.277 0.186
H 3.019 2.060 0.472
H -0.491 -1.474 -2.565
H -0.419 0.130 -2.806

Transition state (Å), 130 kJ/mol above it:
C -1.427 0.484 0.366
C -0.203 -0.064 0.827
C -0.208 -1.377 1.417
O -1.200 -1.946 1.857
C 0.781 0.314 -0.144
C 2.011 0.755 -0.094
N 3.126 1.274 -0.029
O 0.203 0.167 -1.523
N -1.185 0.138 -1.364
H -1.516 1.561 0.268
H -2.339 -0.027 0.659
H 0.784 -1.860 1.479
H 3.892 0.604 0.030
H -1.510 -0.800 -1.579
H -1.572 0.821 -2.008

Product (Å), at 125 kJ/mol:
C -1.447 0.510 0.223
C -0.207 -0.019 0.790
C -0.249 -1.283 1.442
O -1.270 -1.828 1.870
C 0.804 0.344 -0.156
C 2.075 0.650 -0.106
N 3.237 1.064 -0.037
O 0.182 0.400 -1.526
N -1.187 0.168 -1.281
H -1.579 1.591 0.223
H -2.336 -0.028 0.545
H 0.736 -1.768 1.570
H 3.934 0.320 -0.001
H -1.377 -0.822 -1.432
H -1.680 0.743 -1.961

Changing bonds at start, saddle and product (Å; atoms numbered as listed): C1–N9 3.95, 1.78, 1.56